Calculated reaction path (gas phase, no zero-point energy; from a machine-learned potential, ±0.6 kcal/mol)

CC(C)C1=CCOC1(C)S → Cc1occc1C(C)C.S (loss of hydrogen sulfide)

Reactant (Å):
C -1.828 0.177 1.671
C -0.883 0.725 0.608
C -1.680 1.396 -0.514
C 0.021 -0.339 0.059
C -0.230 -1.632 -0.149
C 0.984 -2.303 -0.707
O 1.884 -1.235 -0.990
C 1.457 -0.069 -0.320
C 1.706 1.127 -1.217
S 2.445 0.239 1.217
H -2.503 -0.565 1.244
H -2.438 0.980 2.087
H -1.275 -0.291 2.484
H -0.244 1.479 1.076
H -2.327 0.667 -1.003
H -2.308 2.191 -0.108
H -1.030 1.831 -1.271
H -1.147 -2.155 0.075
H 1.433 -3.002 0.007
H 0.798 -2.841 -1.638
H 2.769 1.202 -1.439
H 1.382 2.047 -0.735
H 1.162 0.992 -2.150
H 2.005 -0.842 1.873

Transition state (Å), 35.5 kcal/mol above it:
C -1.943 0.001 1.465
C -0.978 0.655 0.485
C -1.741 1.465 -0.564
C -0.077 -0.354 -0.159
C -0.158 -1.723 -0.174
C 1.101 -2.203 -0.675
O 1.666 -1.117 -1.382
C 1.142 -0.043 -0.819
C 1.724 1.271 -1.159
S 2.683 -0.723 1.392
H -2.614 -0.685 0.947
H -2.554 0.757 1.954
H -1.408 -0.557 2.234
H -0.331 1.337 1.045
H -2.399 0.812 -1.138
H -2.352 2.230 -0.085
H -1.066 1.960 -1.262
H -0.893 -2.339 0.319
H 1.804 -2.027 0.351
H 1.247 -3.148 -1.175
H 2.802 1.181 -1.257
H 1.500 1.986 -0.372
H 1.305 1.636 -2.098
H 1.692 -0.592 2.284

Product (Å), at -1.9 kcal/mol:
C -1.332 0.344 1.645
C -1.057 0.798 0.213
C -2.364 0.952 -0.562
C -0.128 -0.149 -0.483
C -0.394 -1.532 -0.790
C 0.711 -2.006 -1.409
O 1.652 -1.030 -1.517
C 1.128 0.097 -0.946
C 2.020 1.278 -0.923
S 2.639 -1.664 1.900
H -1.822 -0.630 1.650
H -1.986 1.052 2.156
H -0.408 0.258 2.214
H -0.570 1.775 0.255
H -2.882 -0.006 -0.631
H -3.029 1.656 -0.062
H -2.180 1.307 -1.575
H -1.289 -2.090 -0.576
H 1.533 -1.404 1.192
H 0.976 -2.962 -1.821
H 2.913 1.069 -0.334
H 1.508 2.130 -0.482
H 2.335 1.548 -1.930
H 2.176 -1.011 2.971

Bond lengths, start to saddle to product (Å; atoms in order): C6–H19 1.10, 1.25, 2.79; C8–S10 1.85, 2.78, 3.67; S10–H19 3.60, 1.89, 1.34


C=C1CC12OCO2 → C=C1CC1=O.C=O (retro-[2+2] cycloaddition)

Reactant (Å):
C -1.093 -1.554 -1.338
C -0.181 -0.788 -0.764
C 1.256 -0.406 -0.633
C 0.168 0.261 0.167
O 0.058 0.222 1.575
C -0.258 1.610 1.501
O -0.184 1.626 0.078
H -2.138 -1.454 -1.081
H -0.820 -2.295 -2.076
H 1.707 0.173 -1.429
H 1.919 -1.077 -0.101
H 0.501 2.239 1.968
H -1.258 1.834 1.873

Transition state (Å), 43.2 kcal/mol above it:
C -0.957 -1.696 -1.485
C -0.226 -0.913 -0.706
C 1.113 -0.300 -0.388
C -0.144 -0.033 0.403
O -0.519 0.080 1.618
C -0.119 1.845 1.285
O -0.559 1.778 0.083
H -2.019 -1.799 -1.310
H -0.518 -2.239 -2.310
H 1.492 0.462 -1.057
H 1.856 -0.929 0.090
H 0.947 1.712 1.492
H -0.669 2.425 2.029

Product (Å), at -0.3 kcal/mol:
C -1.156 -2.222 -1.322
C -0.460 -1.305 -0.662
C 0.751 -0.387 -0.657
C -0.227 -0.468 0.470
O -0.551 -0.057 1.551
C 0.436 2.590 1.349
O 0.733 2.701 0.185
H -2.049 -2.649 -0.889
H -0.850 -2.561 -2.302
H 0.734 0.506 -1.273
H 1.730 -0.835 -0.525
H 1.179 2.316 2.111
H -0.590 2.760 1.704

Bond lengths, start to saddle to product (Å; atoms in order): C4–O7 1.41, 1.88, 3.32; O5–C6 1.43, 1.84, 2.83